Isomers by computed energy, kcal/mol (electronic energies, gas phase; best shapes found; machine-learned potential, ±0.6 kcal/mol)

| isomer | energy |
|---|---|
| C/N=C1\CC(=O)NC1O | 0.0 |
| C/N=C(/C=O)CC(N)=O | 3.7 |
| C/N=C1\CC(=N)OC1O | 16.5 |
| C/N=C(/C=O)CC(=N)O | 17.8 |
| C=N/C(=C/O)CC(=N)O | 26.4 |

| isomer | energy |
|---|---|
| C=C/C(N)=N\C1CC1 | 0.0 |
| CC1C(N)=NC12CC2 | 1.9 |
| C/C=C(/N)N=C1CC1 | 16.6 |

| isomer | energy |
|---|---|
| C/N=C(\CCO)CCC#N | 0.0 |
| C=NC1(CCO)CCC=N1 | 3.5 |
| CNC1(CCC#N)CCO1 | 7.5 |

| isomer | energy |
|---|---|
| CN1C(=S)COC1(C)O | 0.0 |
| C/N=C(\S)COC(C)=O | 8.1 |
| C/N=C1/COC(C)(O)S1 | 13.8 |
| C/N=C(/CO)SC(C)=O | 17.1 |
| CN/C(S)=C/OC(C)=O | 17.2 |